Easiest reactions found, calculated (gas phase, no zero-point energy; products apart; closed-shell steps only; ±0.6 kcal/mol)

Start: CC(CC(C)(C)C)ON
1. C/C=C/C(C)(C)C.NO; activation energy 65.6 kcal/mol, ΔE 16.5 kcal/mol